Hydrogen transfer between molecules, calculated (electronic energies, gas phase; relative to separate molecules; products in contact; machine-learned potential)

reaction energy, barrier in kJ/mol
- OC1=C(O)ON1.S=C1CN=CO1 → OC1NOC1=[OH+].[S-]c1cnco1: 31 ± 4, 96 ± 4
- C[C@@H]1O[C@H]1OP.S=NOC1CC1 → C[C@@H]1O[C@H]1[O+]=P.[S-]NOC1CC1: 70 ± 9, 98 ± 9
- C=NCC1NS1.O=C1C=CN=N1 → C=[N+]=CC1NS1.[O-]c1ccn[nH]1: 28 ± 9, 133 ± 9
- C=NCC1NS1.O=C1C=CN=N1 → C=NCC1=[NH+]S1.[O-]c1ccn[nH]1: 86 ± 9, 141 ± 9